Calculated reaction energies (electronic energies, gas phase; reactants and products apart; closed-shell steps only; from a machine-learned potential)

Reactions of Br.FC(F)CS

| product | reaction energy (kcal/mol) |
|---|---|
| FC(F)CBr.S | 2.5 ± 0.4 |

* * *

Reactions of Br.OB(O)CS

| product | reaction energy (kcal/mol) |
|---|---|
| O[B-]([OH2+])(Br)CS | 9.0 ± 0.4 |
| CS.OB(O)Br | -14.5 ± 0.4 |
| OB(O)CBr.S | 0.3 ± 0.4 |
| O[B-](O)=C[SH+]Br.[H][H] | 42.0 ± 0.4 |

* * *

Reactions of Br.O=C(O)CCS

| product | reaction energy (kcal/mol) |
|---|---|
| OC(O)(Br)CCS | 3.3 ± 0.6 |
| O.O=C(Br)CCS | 8.3 ± 0.5 |
| O=C(O)CCBr.S | 1.2 ± 0.5 |
| CCS.O=C(O)Br | 9.3 ± 0.6 |

* * *

Reactions of Br.FCCS

| product | reaction energy (kcal/mol) |
|---|---|
| F.SCCBr | -8.5 ± 0.4 |

* * *

Reactions of Br.C=CCS

| product | reaction energy (kcal/mol) |
|---|---|
| CC(Br)CS | -23.4 ± 0.4 |
| SCCCBr | -21.5 ± 0.4 |
| C=CCBr.S | 0.4 ± 0.4 |

* * *

Reactions of Cc1ccc(CS)cc1.Cl

| product | reaction energy (kcal/mol) |
|---|---|
| CC1=CC=C(CS)C(Cl)C1 | 10.9 ± 0.7 |
| C[C@@]1(Cl)C=C[C@@H](CS)C=C1 | 15.9 ± 0.7 |
| CC1=C[C@H](Cl)[C@@H](CS)C=C1 | 14.6 ± 0.7 |
| CC1=CC=C(CS)CC1Cl | 11.3 ± 0.7 |
| C[C@H]1C=CC(CS)=C[C@@H]1Cl | 15.7 ± 0.7 |

* * *

Reactions of Cl.O=CCS

| product | reaction energy (kcal/mol) |
|---|---|
| OC(Cl)CS | -13.8 ± 0.3 |
| O=C(Cl)CS.[H][H] | 8.5 ± 0.3 |
| CS.O=CCl | 0.8 ± 0.3 |

* * *

Reactions of C=C(C)CS.Cl

| product | reaction energy (kcal/mol) |
|---|---|
| CC(C)(Cl)CS | -20.9 ± 0.4 |
| CC(CS)CCl | -17.6 ± 0.4 |